Calculated reactions, lowest barriers found (gas phase, electronic energies; products apart; ±3 kJ/mol)

# CC(C)(O)C(N)OC#CC#N
1. CC(C)(O)C=N.N#CC=C=O; barrier 40 kJ/mol   ΔE -40 kJ/mol
2. CC1(C)O/C(=C/C#N)OC1N; barrier 204 kJ/mol   ΔE -176 kJ/mol